Computed activation energies (electronic energies, gas phase; from a machine-learned potential, ±3 kJ/mol)

From C/C(Br)=C(/C)C1CC1=O

| product | barrier (kJ/mol) |
|---|---|
| CC1=CCC(=O)C1(C)Br | 174 |